Calculated relative energies of isomers, kJ/mol (gas phase, electronic energies; best shapes found; machine-learned potential)

isomer,energy
CC1(C)SC1CN,0
CC(C)=CCSN,35 ± 2
C=CC(C)(C)SN,38 ± 2

isomer,energy
CC1OCOC1=O,0
CC(C=O)OC=O,24 ± 1
CC1=C(O)OCO1,119 ± 1

isomer,energy
C[SiH](O)CS(C)(=O)=O,0
CS(=O)C[SiH](O)CO,106 ± 2
CS(=O)(=O)C[SiH2]CO,216 ± 2
CS(=O)(O)=C[SiH2]CO,364 ± 2
CS1(=O)(O)C[SiH2]CO1,406 ± 2
C=S(=O)(O)C[SiH2]CO,415 ± 2

isomer,energy
C#CC(=N)CF,0
C#CC1(F)CN1,70 ± 2
C=C1N2CC12F,112 ± 2
FC=C=C1CN1,120 ± 2

isomer,energy
Nc1coc(N)c1,0
NC1=CC(=[NH2+])C1[O-],174 ± 2
NC1=C[C@]2(N)O[C@H]12,240 ± 2

isomer,energy
C[SiH2]C#N,0
[C-]#[N+][SiH2]C,17 ± 1
C[SiH]1C=N1,135 ± 1
[C-]#[N+]C[SiH3],169 ± 1
C[SiH]=C=N,210 ± 1